Loss of methane: 12 computed examples (gas phase, electronic energies; closed-shell steps only; machine-learned potential)

(barrier; kcal/mol)
C[OH+]C(C)(C)C>>C.C[O+]=C(C)C  58.7 ± 0.3
C=C(C(=O)[SiH3])/C(C)=N/C(C)C>>C.C=C(/N=C/C)C(=C)C(=O)[SiH3]  75.7 ± 0.8
C/C(Cl)=C/C1CN(C)[S+]2C[BH-]12>>C.C/C(Cl)=C/C1C=N[S+]2C[BH-]12  80.4 ± 2.1
CC1=CCCC1(C)F>>C.CC1=C(F)CC=C1  82.1 ± 0.6
CC(=O)Nc1ccc(CO)o1>>C.O=C=Nc1ccc(CO)o1  85.1 ± 0.8
C[C@H](N)C[C@H](N)F>>C.N=CCC(N)F  86.0 ± 2.1
COCC(=O)OC>>C.COC(=O)C=O  89.1 ± 2.0
COCCC(=O)OCCN>>C.NCCOC(=O)CC=O  90.7 ± 2.1
CC(=O)NCOC(=O)COC(C)=O>>C.CC(=O)OCC(=O)OCN=C=O  91.7 ± 0.9
CC(C)(C)COC(=O)CS(C)(=O)=O>>C.CC(C)(C)COC(=O)C=S(=O)=O  94.5 ± 2.2
CC(=O)CCC(=O)OCCO>>C.O=C=CCC(=O)OCCO  94.8 ± 0.4
CC(=O)CCC(=O)OCO>>C.O=C=CCC(=O)OCO  95.8 ± 0.4